Computed reactions, easiest found (gas phase, electronic energies; products apart; closed-shell steps only)

CCC(CO)C(=O)NN
  C=O.CC/C=C(/O)NN   reaction energy 2.06 ± 0.03 eV, Ea = 2.06 ± 0.03 eV
  CC[C@H]1CO[C@]1(O)NN   reaction energy 1.13 ± 0.03 eV, Ea = 2.25 ± 0.03 eV
  CCC(CO)/C(O)=N\N   reaction energy 0.55 ± 0.03 eV, Ea = 2.26 ± 0.03 eV
  C=C(CC)C(=O)NN.O   reaction energy 0.55 ± 0.03 eV, Ea = 2.71 ± 0.03 eV
  CC/C(CO)=C(/O)NN   reaction energy 1.11 ± 0.03 eV, Ea = 3.16 ± 0.03 eV
  CCCCO.NN=C=O   reaction energy 1.34 ± 0.03 eV, Ea = 3.91 ± 0.03 eV
  C=O.CCCC(=O)NN   reaction energy 0.93 ± 0.03 eV, Ea = 4.12 ± 0.03 eV

CC[C@H](CF)C(=O)[C@@H](C)O
  C=C.CC(O)/C(O)=C\CF   reaction energy 1.68 ± 0.03 eV, Ea = 2.78 ± 0.03 eV
  C=CC(=O)C(CC)CF.O   reaction energy 0.71 ± 0.03 eV, Ea = 3.22 ± 0.03 eV
  C=CO.CCC(C=O)CF   reaction energy 1.35 ± 0.03 eV, Ea = 3.46 ± 0.03 eV
  CC(O)C=O.CC/C=C/F   reaction energy 1.31 ± 0.03 eV, Ea = 3.52 ± 0.03 eV

C=C(C#N)C(=C)CC
  CCC1=C(C#N)CC1   reaction energy 0.24 ± 0.02 eV, Ea = 1.85 ± 0.02 eV
  C=C(C#N)C1(C)CC1   reaction energy 0.36 ± 0.02 eV, Ea = 3.31 ± 0.09 eV
  C#CCC.C=C=C=N   reaction energy 3.51 ± 0.02 eV, Ea = 4.21 ± 0.03 eV
  C=C1CCCC1C#N   reaction energy -0.51 ± 0.02 eV, Ea = 4.32 ± 0.02 eV

CNNC(CN(C)C)ON
  CNN[C-](C[NH+](C)C)ON   reaction energy 2.67 ± 0.03 eV, Ea = 2.86 ± 0.03 eV
  [CH2-][NH2+]NC(CN(C)C)ON   reaction energy 2.33 ± 0.03 eV, Ea = 3.45 ± 0.03 eV

C=C1O[C@H]1C[C@H](Cl)CPSC
  CSPC[C@@H](Cl)C[C@H]1CC1=O   reaction energy -0.30 ± 0.03 eV, Ea = 1.42 ± 0.09 eV
  C=C1OC1/C=C/CPSC.Cl   reaction energy 0.78 ± 0.03 eV, Ea = 2.32 ± 0.03 eV
  C=C(O)/C=C/C(Cl)CPSC   reaction energy -1.00 ± 0.03 eV, Ea = 2.39 ± 0.03 eV
  CSP1C[C@@H](Cl)C[C@@H]2O[C@H]2C1   reaction energy -0.76 ± 0.03 eV, Ea = 2.58 ± 0.03 eV
  C=CC(=O)CC(Cl)CPSC   reaction energy -1.32 ± 0.03 eV, Ea = 2.71 ± 0.09 eV
  C#C[C@@H](O)C[C@H](Cl)CPSC   reaction energy -0.07 ± 0.03 eV, Ea = 3.30 ± 0.03 eV

N#CSSCC(O)F
  N=C=S.OC(F)C=S   reaction energy 0.88 ± 0.02 eV, Ea = 1.89 ± 0.02 eV
  F.N#CSSCC=O   reaction energy 0.56 ± 0.02 eV, Ea = 2.08 ± 0.02 eV
  F.N#CSS/C=C/O   reaction energy 0.74 ± 0.02 eV, Ea = 2.48 ± 0.02 eV
  N#CSS/C=C\F.O   reaction energy 1.06 ± 0.02 eV, Ea = 2.93 ± 0.02 eV
  CSSC#N.O=CF   reaction energy 0.35 ± 0.02 eV, Ea = 3.97 ± 0.02 eV